Computed reactant, transition state and product (gas phase, electronic energies; ±0.5 kcal/mol)

FCC(Br)C1C=C1 → FC[C@H]1C=C[C@@H]1Br

Start (Å)
F -2.1 -0.6 0.1
C -1.5 0.1 -0.9
C -0.2 0.7 -0.4
Br 0.6 1.7 -1.8
C 0.8 -0.4 0.1
C 0.7 -0.8 1.6
C 1.8 -0.1 1.2
H -1.3 -0.6 -1.7
H -2.1 0.9 -1.3
H -0.4 1.4 0.4
H 1.0 -1.1 -0.6
H 0.2 -1.4 2.3
H 2.7 0.4 1.4

Saddle point (Å), 47.3 kcal/mol above the start
F -2.0 -1.0 0.2
C -1.4 -0.1 -0.7
C -0.2 0.5 -0.1
Br 0.2 1.8 -2.4
C 1.1 -0.2 -0.1
C 0.4 -0.3 1.5
C 1.7 -0.1 1.2
H -1.1 -0.7 -1.6
H -2.1 0.7 -0.9
H -0.2 1.5 0.3
H 1.3 -0.9 -0.8
H -0.2 -1.0 2.1
H 2.7 -0.2 1.6

Product (Å), -23.2 kcal/mol from the start
F -2.5 -0.4 0.6
C -1.5 -0.3 -0.4
C -0.4 0.4 0.2
Br 1.7 2.1 -1.2
C 1.0 0.3 -0.6
C 0.5 -0.3 1.3
C 1.6 -0.3 0.6
H -1.2 -1.4 -0.7
H -1.9 0.2 -1.2
H -0.6 1.4 0.5
H 0.9 -0.3 -1.5
H 0.2 -0.7 2.3
H 2.6 -0.7 0.7

Changing bonds at start, saddle and product (Å; atoms numbered as listed): C3-Br4 1.96, 2.63, 2.97; C5-C6 1.50, 1.72, 2.08; C3-C6 2.60, 1.87, 1.52; Br4-C5 2.85, 3.09, 1.94